Calculated reactions, lowest barriers found (gas phase, electronic energies; reactants and products apart; ±0.8 kcal/mol)

# OC1(/C(F)=N\S)C=CN1

| product | reaction energy (kcal/mol) | barrier (kcal/mol) | kind |
|---|---|---|---|
| N=C/C=C(O)\C(F)=N/S | -17.9 | 19.0 | ring opening |
| N=C/C=C(O)/C(F)=N\S | -30.8 | 33.9 | ring opening |
| N/C=C\C(=O)/C(F)=N\S | -38.8 | 38.9 |  |

# C=CC(F)N(/C=C/F)C(C)=O

| product | reaction energy (kcal/mol) | barrier (kcal/mol) | kind |
|---|---|---|---|
| CC(=O)/N=C\C(F)C/C=C/F | +0.2 | 44.2 | [3,3] sigmatropic shift |
| C/C(=N\C=C\F)OC/C=C/F | +16.4 | 54.7 | [3,3] sigmatropic shift |
| C=C=O.C=CC(F)/N=C/CF | +32.7 | 57.7 | loss of ketene |
| C/C=C\F.CC(=O)N=C=CF | +40.8 | 73.0 |  |
| C=C=CF.CC(=O)/N=C\CF | +43.5 | 80.2 |  |

# Fc1nccn1Br.O/N=C(/O)Br

| product | reaction energy (kcal/mol) | barrier (kcal/mol) | kind |
|---|---|---|---|
| Fc1nccn1Br.O=C(Br)NO | -11.0 | 13.0 | hydrogen shift, carried by another molecule |
| O=C(Br)N(O)C1CN(Br)C(F)=N1 | -20.8 | 25.0 | addition |
| O=C(Br)N(O)C1CN=C(F)N1Br | -19.6 | 26.8 | addition |
| O=N[C@](O)(Br)[C@H]1CN(Br)C(F)=N1 | -1.6 | 38.6 | addition |